Easiest computed reactions found for S=C=S, by partner (gas phase, no zero-point energy; relative to separate molecules; ±2 kJ/mol)

| partner | products | barrier (kJ/mol) | reaction energy (kJ/mol) |
|---|---|---|---|
| formaldehyde oxide | S=C1OOCS1 | 22 | -166 |
| isoprene | CC1=CCSC(=S)C1 | 126 | -60 |
| 1,3-butadiene | S=C1CC=CCS1 | 131 | -56 |
| acetic acid | CC(=O)OC(=S)S | 134 | 78 |
| methyl vinyl ether | COC1CC(=S)S1 | 143 | -9 |
| pyridine | S=C1S[C@H]2C=C[C@@H]1C=N2 | 179 | 92 |